Loss of ethane, calculated (gas phase, electronic energies; products apart; closed-shell steps only; ±0.6 kcal/mol)

(barrier, reaction energy; kcal/mol)
CCC(S)CC → CC.CCC=S: 81.1, 21.6
C/C=C(\C)CC(C)(O)CC → C/C=C(\C)CC(C)=O.CC: 88.0, 9.5
CCC(O)CN(C)CC → CC.CCN(C)CC=O: 92.8, 17.5
CCC(=O)CP(C)N → CC.CP1CC(=O)N1: 92.9, 10.6
CC/C(=C\N)SC → CC.CS[C]C=N: 94.2, 63.2
CCC(N)(N)SC(C)C → CC.CC(C)SC(=N)N: 96.7, 7.2
C=NC(=S)C(C)(N)CC → C=NC(=S)C(C)=N.CC: 101.5, 17.2
CCC(CCS)NC → C/N=C/CCS.CC: 102.4, 12.8
CC#CCC(C)(CC)OC → CC.CC#C/C=C(\C)OC: 107.4, 14.3